Computed reactions and their energies (gas phase, no zero-point energy; reactants and products apart; closed-shell steps only; machine-learned potential)

CN(N)C([O:3][CH2:2][CH3:1])=[O:4]>>CN(N)C(=[O:3])[OH:4].[CH2:1]=[CH2:2]
broken C1-H5, C2-O3; formed O4-H5
reaction energy +17.5 ± 0.6 kcal/mol

CCO[C:1](N(C)[NH2:3])=[O:2]>>CCO[C:1]1([OH:2])N(C)[NH:3]1
broken N3-H4; formed C1-N3, O2-H4
reaction energy +37.0 ± 0.6 kcal/mol

CCOC(=O)[N:1]([CH3:2])[NH2:3]>>CCOC(=O)[N:1]=[CH2:2].[NH3:3]
broken N1-N3, C2-H4; formed N3-H4
reaction energy +1.1 ± 0.6 kcal/mol

CN(N)[C:3]([O:2][CH2:1]C)=[O:4]>>CN(N)[C:3][OH:4].C[CH:1]=[O:2]
broken C1-H5, O2-C3; formed O4-H5
reaction energy +60.0 ± 0.6 kcal/mol

C[O:1][O:2][C:3](C)(Cl)[CH:4]1C=[CH:5]1>>C[C:3](Cl)=[O:2].C[O:1][CH:5]1C=[CH:4]1
broken O1-O2, C3-C4; formed O1-C5
reaction energy -48.6 ± 0.6 kcal/mol

COO[C:1](C)([Cl:2])[CH:3]1C=C1>>COO[C:1](C)=[C:3]1C=C1.[ClH:2]
broken C1-Cl2, C3-H4; formed Cl2-H4
reaction energy +26.4 ± 0.6 kcal/mol

C[Si](C)(N[SH:3])[CH:1]=[C:2]=O>>C[Si]1(C)N[S:3][C:2](=O)[CH2:1]1
broken S3-H4; formed C1-H4, C2-S3
reaction energy -15.8 ± 0.6 kcal/mol

C[Si](C)(C=[C:1]=[O:2])N[SH:3]>>C[Si]1(C)C=[C:1]([OH:2])[S:3]N1
broken S3-H4; formed C1-S3, O2-H4
reaction energy -1.0 ± 0.6 kcal/mol

C[Si:1](C)([CH:2]=C=O)[NH:3][SH:4]>>C[Si:1](C)([NH:3][CH:2]=C=O)[SH:4]
broken Si1-C2, N3-S4; formed Si1-S4, C2-N3
reaction energy -7.7 ± 0.6 kcal/mol

C[Si](C)([CH:1]=[C:2]=O)[NH:3]S>>C[Si]1(C)[CH2:1][C:2](=O)[N:3]1S
broken N3-H4; formed C1-H4, C2-N3
reaction energy -7.5 ± 0.6 kcal/mol

CC[C@]1([N:1]([OH:2])[SH:3])OCO[C@H]1C>>CC[C@]1([N:1]=[S:3])OCO[C@H]1C.[OH2:2]
broken N1-O2, S3-H4; formed O2-H4
reaction energy -12.0 ± 2.1 kcal/mol

CC[C@]1([N:1]([OH:2])[SH:3])OCO[C@H]1C>>CC[C@]1([N:1]=[O:2])OCO[C@H]1C.[SH2:3]
broken N1-S3, O2-H4; formed S3-H4
reaction energy +12.1 ± 0.8 kcal/mol

B[C:3]#[C:4]C1CN1.Br[C:2]1=C([OH:1])OC1>>B/[CH:3]=[C:4](\[C@H]1CN1)[C@@:2]1(Br)COC1=[O:1]
broken O1-H5; formed C2-C4, H5-C3
reaction energy -61.3 ± 0.8 kcal/mol

Br[C:2]1=C([OH:1])OC1.C1C([C:5]#[C:4][BH2:3])[NH:6]1>>Br[C:2]1([C:5]2=[CH:4][BH2-:3][NH+:6]3CC23)COC1=[O:1]
broken O1-H7; formed C2-C5, H7-C4, B3-N6
reaction energy -90.2 ± 0.8 kcal/mol

BrC1=C([OH:1])OC1.C1NC1[C:4]#[C:3][BH2:2]>>BrC1=C([O:1][BH:2]/[CH:3]=[CH:4]\C2CN2)OC1
broken O1-H5, B2-H6; formed O1-B2, H5-C4, C3-H6
reaction energy -67.5 ± 0.8 kcal/mol

CC(=[CH2:1])[C@H:2]1[C@H](F)[CH2:4][CH2:3]1>>CC([CH3:1])=[CH:2]C(F)[CH:4]=[CH2:3]
broken C2-C3, C4-H5; formed C1-H5
reaction energy -0.9 ± 0.6 kcal/mol

C=C(C)[C@@H]1C[CH2:1][C@H:2]1[F:3]>>C=C(C)C1C[CH:1]=[CH:2]1.[FH:3]
broken C1-H4, C2-F3; formed F3-H4
reaction energy +20.0 ± 0.6 kcal/mol